Computed reactions and barriers (electronic energies, gas phase; closed-shell steps only)

C[C@@H]1CC[C@](C)(N)[C@@H:1]([CH3:2])[CH2:3]1>>CC(CCC(C)(N)[CH:1]=[CH2:2])[CH3:3]
broken C1-C3, C2-H4; formed C3-H4
ΔE = 22.6 ± 0.7 kcal/mol, Ea = 98.7 ± 2.1 kcal/mol

C[C@@H]1CC[C@:1](C)([NH2:2])[C@@H:3](C)[CH2:4]1>>CC(CC[C-:1](C)[NH3+:2])/[CH:4]=[CH:3]\C
broken C1-C3, C4-H5; formed N2-H5
ΔE = 86.2 ± 0.7 kcal/mol, Ea = 99.8 ± 0.7 kcal/mol